Isomers, calculated energies in kJ/mol (gas phase, no zero-point energy; best shapes found; from a machine-learned potential, ±2 kJ/mol)

| isomer | energy |
|---|---|
| CSC(Cl)CC[O-] | 0 |
| CS[C-](Cl)CCO | 27 |
| [CH2-]SC(Cl)CCO | 29 |
| CSC(Cl)C[CH-]O | 150 |